Lowest calculated barriers found (gas phase, electronic energies; products apart; closed-shell steps only; from a machine-learned potential, ±3 kJ/mol)

{
 "reactant": "CC1(C)CCC(CN)C1",
 "reactions_kj_mol": [
  {
   "product": "C=C1CCC(C)(C)C1.N",
   "reaction_energy": 50,
   "barrier": 316,
   "type": "loss of ammonia"
  },
  {
   "product": "C=C(C)CC(CC)CN",
   "reaction_energy": 70,
   "barrier": 455
  },
  {
   "product": "CC1(C)CCC(N)CC1",
   "reaction_energy": -30,
   "barrier": 493
  },
  {
   "product": "C[C@@H]1C[C@@H](CN)C[C@@H]1C",
   "reaction_energy": 6,
   "barrier": 536
  }
 ]
}